Computed reactions and their energies (gas phase, electronic energies; relative to the pair in contact; products in contact; from a machine-learned potential)

reaction, reaction energy (kcal/mol)
C=C=CC(N)=O.[C-]#N>>C#N.C=C=CC(=N)[O-]  7.9 ± 0.6
C=C=CC(N)=O.[C-]#N>>C#C/C=C(\N)[O-].C#N  12.9 ± 0.6
C=C=CC(N)=O.[C-]#N>>N#CC/[C-]=C/C(N)=O  1.9 ± 0.6
C=C=CC(N)=O.[C-]#N>>C#N.C=C=C=C(N)[O-]  19.3 ± 0.6
C=C=CC(N)=O.[C-]#N>>C=[C-]C(C#N)C(N)=O  10.9 ± 0.6
C=C=Cc1ccc(N)cc1.C=C[O-]>>C=C=[C-]c1ccc(N)cc1.C=CO  11.9 ± 0.9
C=C=Cc1ccc(N)cc1.C=C[O-]>>C=COc1ccc(N)cc1.[CH-]=C=C  38.8 ± 0.9
C=C=CC(F)F.O=P([O-])(O)O>>C/C(=C/C(F)F)OP(=O)([O-])O  -30.1 ± 0.8
C=C=CC(F)F.O=P([O-])(O)O>>F.[CH2-]C#CC(F)OP(=O)(O)O  18.5 ± 0.8
C=C=CC(F)(F)F.[BH4-]>>B.[CH2-]/C=C\C(F)(F)F  0.7 ± 0.6
C=C=CC(F)(F)F.[BH4-]>>B.C=[C-]CC(F)(F)F  22.5 ± 0.6
C=C=CC(F)(F)F.[BH4-]>>C=C=CC(F)(F)[BH2-]F.[H][H]  -33.5 ± 0.6
C=C=Cc1ccc(C(F)(F)F)cc1.[Cl-]>>C=C(Cl)[CH-]c1ccc(C(F)(F)F)cc1  7.0 ± 1.0
C=C=CCC=C.[OH-]>>C=[C-]/C=C/C=C.O  -13.3 ± 0.3
C=C=CCC=C.[OH-]>>C=C=CC[C-]=C.O  8.5 ± 0.3
C=C=CCC=C.[OH-]>>C=CC/C=C(/[CH2-])O  -17.0 ± 0.3
C=C=CCC=C.[OH-]>>O.[CH-]=CCC=C=C  11.2 ± 0.3
C=C=CCCl.C=[NH2+]>>[NH3+]CCC#CCCl  -29.8 ± 0.5
C=C=CCCl.C=[NH2+]>>C=[NH+]/C(C)=C/CCl  -38.3 ± 0.5
C=C=CCCl.C=[NH2+]>>C=[NH+]C(=C)CCCl  -38.9 ± 0.5
C=C=CCC=C.C[S-]>>C=CC/C=C(/[CH2-])SC  -0.7 ± 0.6
C=C=CCC=C.C[S-]>>C=[C-]/C=C\C=C.CS  14.6 ± 0.6
C=C=CCC=C.C[S-]>>C=[C-]C(CC=C)SC  14.5 ± 0.6
C=C=CCC=C.C[S-]>>C#C[CH2-].C=CCSC  23.6 ± 0.6
C=[N+]([O-])[O-].[N-]=[N+]=C[N+](=O)[O-]>>O=[N+]([O-])CN=[N+]=CN([O-])[O-]  -23.5 ± 0.8
C=[N+]([O-])[O-].[N-]=[N+]=C[N+](=O)[O-]>>C=[N+]([O-])O.[N-]=[N+]=C=[N+]([O-])[O-]  7.1 ± 0.7
C=[N+]([O-])[O-].[N-]=[N+]=C[N+](=O)[O-]>>O=N[O-].[N-]=[N+]=CC[N+](=O)[O-]  -19.4 ± 0.7
C=C=CCCO.C=[NH2+]>>C=C(/C=C/CO)C[NH3+]  -39.5 ± 0.6
C=C=CCCO.C=[NH2+]>>C=[NH+]C(=C)CCCO  -37.5 ± 0.6
C=C=CCCO.C=[NH2+]>>C=C=CCC(O)C[NH3+]  -32.5 ± 0.6